Hydrogen shift, calculated (electronic energies, gas phase; closed-shell steps only)

(barrier, reaction energy; kcal/mol)
NC1=NNC(F)C1 | NC1=CC(F)[NH2+][N-]1 | 63.7 ± 0.5 | +36.6 ± 0.5
C#C/N=C1/COC=N1 | C#C[N-]c1coc[nH+]1 | 85.2 ± 0.7 | +24.0 ± 0.6
C=CN1CC(=O)CO1 | C=C[NH+]1CC([O-])=CO1 | 63.2 ± 0.6 | +51.3 ± 0.6
N=C1NCCC1Cl | [NH-]C1=C(Cl)CC[NH2+]1 | 79.5 ± 0.5 | +46.0 ± 0.5
Nc1ccc(COC(=O)O)cc1 | N=C1C=CC(COC(=O)O)=CC1 | 81.1 ± 0.8 | +27.6 ± 0.8
ClC1=CNCCS1 | ClC1=C[N-]CC[SH+]1 | 59.5 ± 0.5 | +51.1 ± 0.5
N=C1CONC1=O | [NH-]C1=CO[NH2+]C1=O | 80.5 ± 0.5 | +62.2 ± 0.5
CC1=C(N)N(C)NC1N | C[C@H]1C(N)=[N+](C)[N-][C@@H]1N | 54.2 ± 0.6 | +15.2 ± 0.6
NCC(=O)C1CCNC1 | NC/C([O-])=C1/CC[NH2+]C1 | 63.6 ± 0.6 | +37.0 ± 0.6
C1=NSCS1 | [CH-]1SCN=[S+]1 | 68.8 ± 0.4 | +27.9 ± 0.4
CC1BCCNN1 | CC1=[BH-]CC[NH2+]N1 | 41.1 ± 0.5 | +29.4 ± 0.5